[1,3] hydrogen shift, calculated (electronic energies, gas phase; closed-shell steps only; ±0.6 kcal/mol)

barrier, reaction energy in kcal/mol
CC(C)(C(=N)CO)C(O)=S>>CC(C)(C(=N)CO)C(=O)S  31  -2
C/N=c1/[nH]c(O)co1>>CNc1nc(O)co1  48  -16
C=C(/C=C/N)NC=O>>CC(/C=C/N)=N/C=O  63  2
FC1=CN/C(=N\S)C1>>Fc1c[nH]c(NS)c1  67  -5
CC1=NCNCC1(C)N>>C=C1NCNCC1(C)N  67  7
CC1=NN(C)CC=C1>>C=C1C=CCN(C)N1  72  13